Computed reactions, easiest found (gas phase, electronic energies; products apart; from a machine-learned potential, ±3 kJ/mol)

Start: CCN[C@@H](Cl)[C@@H](OO)[C@H](O)Cl
  CCN[C@@H](Cl)[C@H](C=O)OO.Cl   barrier 147 kJ/mol   ΔE = 49 kJ/mol